Partners for N=CC1CC1: lowest calculated barriers found (gas phase, no zero-point energy; relative to separate molecules; machine-learned potential, ±0.6 kcal/mol)

| partner | products | barrier (kcal/mol) | reaction energy (kcal/mol) |
|---|---|---|---|
| formic acid | NC(OC=O)C1CC1 | 6.3 | -15.6 |
| methyl vinyl ether | COC(C)NC=C1CC1 | 47.3 | -7.3 |
| hydroxyborane | BOC(N)C1CC1 | 33.1 | -13.6 |
| hydroxylamine | NOC(N)C1CC1 | 38.5 | -16.7 |